Loss of hydrogen: 6 computed examples (gas phase, no zero-point energy; products apart; closed-shell steps only)

(reaction energy; eV)
- NC1=C(O)CC1F → N=C1C(=O)CC1F.[H][H]: 1.18 ± 0.02
- C[C@@H](CN)[C@@H](N)[SiH3] → C[C@@H](CN)[C@H]1N[SiH2]1.[H][H]: 1.44 ± 0.02
- CC1NPCO1 → CC1N=PCO1.[H][H]: 1.43 ± 0.02
- CC(O)COCF → CC(=O)COCF.[H][H]: 1.07 ± 0.02
- N=C(CCO)CCO → N=C(CC=O)CCO.[H][H]: 1.19 ± 0.02
- CCC(C)OC → C=C(CC)OC.[H][H]: 1.34 ± 0.01